Calculated reactions, lowest barriers found (gas phase, electronic energies; reactants and products apart; closed-shell steps only)

From C#CC(F)=S.NC(O)OCF
1. OC([NH2+]C=C=C(F)[S-])OCF; Ea = 22.0 ± 0.8 kcal/mol, ΔE 6.6 ± 0.8 kcal/mol
From O=C1C=CSC1.SC1=COC1
1. O[C@]1([C@@H]2OCC2=S)C=CSC1; Ea = 16.2 ± 0.8 kcal/mol, ΔE -16.3 ± 0.8 kcal/mol
2. O=C1CS[C@H]([C@@H]2OCC2=S)C1; Ea = 19.1 ± 0.8 kcal/mol, ΔE -27.3 ± 0.8 kcal/mol
3. O=C1CS[C@H]([C@H]2OCC2=S)C1; Ea = 20.5 ± 0.8 kcal/mol, ΔE -25.5 ± 0.8 kcal/mol
4. O=C1CSC[C@H]1[C@H]1OCC1=S; Ea = 24.5 ± 0.8 kcal/mol, ΔE -25.7 ± 0.8 kcal/mol
5. O=C1CS[C@H]([C@H]2OC=C2S)C1; Ea = 32.9 ± 0.8 kcal/mol, ΔE -22.1 ± 0.8 kcal/mol
6. SC1(Oc2ccsc2)COC1; Ea = 33.2 ± 0.8 kcal/mol, ΔE -19.3 ± 0.8 kcal/mol
7. CS/C=C\C(=O)SC1=COC1; Ea = 65.0 ± 0.8 kcal/mol, ΔE -7.0 ± 0.8 kcal/mol
8. O=C1C=CS[C@H]2OC[C@@]2(S)C1; Ea = 65.1 ± 2.2 kcal/mol, ΔE -26.2 ± 0.8 kcal/mol
From COP(=O)(O)OC[N+](=O)[O-]
1. C=O.COP(=O)(O)ON=O; Ea = 49.6 ± 0.8 kcal/mol, ΔE 19.4 ± 0.7 kcal/mol
2. COP(=O)(O)OCON=O; Ea = 60.1 ± 0.7 kcal/mol, ΔE -2.5 ± 0.7 kcal/mol
3. COP(=O)(O)O/C=[N+](\[O-])O; Ea = 67.5 ± 0.7 kcal/mol, ΔE 13.5 ± 0.7 kcal/mol
From CCOC=C(N)N
1. C=C.NC(N)C=O; Ea = 48.7 ± 0.5 kcal/mol, ΔE 14.9 ± 0.5 kcal/mol
2. CCOCC(=N)N; Ea = 55.5 ± 0.5 kcal/mol, ΔE -9.7 ± 0.5 kcal/mol
3. CCO/C=C(\[NH-])[NH3+]; Ea = 56.3 ± 0.5 kcal/mol, ΔE 46.1 ± 0.5 kcal/mol
From C#CCCOP(=O)(O)OC
1. C#CC=C.COP(=O)(O)O; Ea = 45.0 ± 0.7 kcal/mol, ΔE 12.7 ± 0.7 kcal/mol
2. COP1(=O)OCC/C1=C/O; Ea = 58.6 ± 0.7 kcal/mol, ΔE -8.4 ± 0.7 kcal/mol
3. CO[PH]1(O)OC=C=CCO1; Ea = 87.7 ± 0.7 kcal/mol, ΔE 59.6 ± 0.7 kcal/mol
From COP(=O)(O)OCC1CC1
1. C[OH+]P(=O)([O-])OCC1CC1; Ea = 45.4 ± 0.7 kcal/mol, ΔE 29.4 ± 0.7 kcal/mol
2. COP1(O)(O)OC1C1CC1; Ea = 68.6 ± 0.7 kcal/mol, ΔE 48.3 ± 0.7 kcal/mol
3. C=C(C)COP(=O)(O)OC; Ea = 71.4 ± 2.1 kcal/mol, ΔE -7.8 ± 0.7 kcal/mol
From CN(N)C1(N)OC=CO1
1. CN(N)C(=N)OCC=O; Ea = 24.2 ± 0.6 kcal/mol, ΔE -5.6 ± 0.6 kcal/mol
2. C=NC1(N)OC=CO1.N; Ea = 71.3 ± 0.6 kcal/mol, ΔE -7.2 ± 0.6 kcal/mol
From CC1=CC[C@H](C)C[C@@H]1C
1. C=C/C(C)=C/C.C=CC; Ea = 67.2 ± 0.4 kcal/mol, ΔE 43.4 ± 0.4 kcal/mol
2. C=CC[C@H](C)[C@@H](C)C=C; Ea = 76.9 ± 0.4 kcal/mol, ΔE 26.9 ± 0.4 kcal/mol
3. C=C(C)CC/C(C)=C\C; Ea = 97.3 ± 0.5 kcal/mol, ΔE 21.5 ± 0.4 kcal/mol